Isomers, calculated energies in kcal/mol (gas phase, electronic energies; best shapes found; from a machine-learned potential, ±0.6 kcal/mol)

CCC(C)(N)C(C)=O < CC/C(N)=C(/C)OC < C/C=C(\[NH3+])[C-](C)OC
0.0, 24.1, 86.9

Cc1c[nH]nc1Cl < Cc1cn[nH]c1Cl < CC(=C=N)C(=N)Cl < CC1=CN=NC1Cl
0.0, 1.6, 21.6, 28.6

C=C1C[C@](F)(Cl)N[C@H]1O < C=C(C=O)CC(N)(F)Cl < OCC1=CNC(F)(Cl)C1 < N=C(Cl)C/C(=C/O)CF
0.0, 0.7, 4.2, 12.9

CBC#C/C=C(\Br)CCO ≈ CBC#C/C=C(/Br)CCO < CBC#CCC1(Br)CCO1
0.0, 0.0, 8.0